Calculated reactions (gas phase, electronic energies; closed-shell steps only; machine-learned potential)

C[C@@H:1]1[C:2]2=NCOC[C@@H:3]12 → C/[CH:1]=[CH:3]/COC[N+]#[C-:2] (rearrangement): broken C1-C2, C2-C3; Ea = 23.9 ± 0.6 kcal/mol

C[C@@H:1]1C2=N[CH2:2]OC[C@H:3]21 → C/[CH:1]=C1/N=[CH:2]OC[CH2:3]1 (rearrangement): broken C1-C3, C2-H4; formed C3-H4; Ea = 34.3 ± 2.1 kcal/mol

C[C@@H]1C2=N[CH2:1][O:2][CH2:3][C@H:4]21 → CC1C(N=[CH2:1])=[CH:4]1.[O:2]=[CH2:3] (retro-[4+2] cycloaddition): broken C1-O2, C3-C4; Ea = 50.1 ± 0.6 kcal/mol

C[C@H]1[C@H]2[C:1]1=N[CH2:2][O:3][CH2:4]2 → C[C@H]1[C@H]([CH:4]=[O:3])[C@H:1]1N=[CH2:2] (rearrangement): broken C2-O3, C4-H5; formed C1-H5; Ea = 66.0 ± 0.6 kcal/mol

CC(=O)C(C)[C:2](C)([O:1]C)[CH3:3] → CC(=O)C(C)[C:2](C)=[CH2:3].C[OH:1] (loss of methanol): broken O1-C2, C3-H4; formed O1-H4; Ea = 64.3 ± 0.4 kcal/mol

COC(C)(C)C(C)C([CH3:1])=[O:2] → COC(C)(C)C(C)C(=[CH2:1])[OH:2] ([1,3] hydrogen shift): broken C1-H3; formed O2-H3; Ea = 69.2 ± 0.4 kcal/mol

COC(C)(C)[CH:1](C)C(C)=[O:2] → COC(C)(C)/[C:1](C)=C(\C)[OH:2] ([1,3] hydrogen shift): broken C1-H3; formed O2-H3; Ea = 72.6 ± 0.4 kcal/mol

CC(=O)C(C)[C:3](C)(C)[O:2][CH3:1] → CC(=O)C(C)[CH:3](C)C.[CH2:1]=[O:2] (loss of formaldehyde): broken C1-H4, O2-C3; formed C3-H4; Ea = 87.4 ± 2.0 kcal/mol

COC(C)(C)[CH:1](C)[C:2](=O)[CH3:3] → COC(C)(C)[CH2:1]C.O=[C:2]=[CH2:3] (loss of ketene): broken C1-C2, C3-H4; formed C1-H4; Ea = 90.9 ± 0.4 kcal/mol

CC(C)(O[CH3:1])[CH:2](C)[C:3](C)=O → CC(C)(O[CH2:1][C:3](C)=O)[CH2:2]C (rearrangement): broken C1-H4, C2-C3; formed C1-C3, C2-H4; Ea = 93.6 ± 0.4 kcal/mol